Calculated barriers (electronic energies, gas phase; closed-shell steps only; ±2 kJ/mol)

reactant: NCC1(O)CC=NO1
product: NCC(=O)C/C=N\O
barrier: 189 kJ/mol

reactant: NCC1(O)CC=NO1
product: NCC(=O)CCN=O
barrier: 238 kJ/mol

reactant: NCC1(O)CC=NO1
product: NCc1ccno1.O
barrier: 253 kJ/mol

reactant: NCC1(O)CC=NO1
product: O[C@@]12CN[C@@H](C1)NO2
barrier: 282 kJ/mol

---

reactant: C[C@@H](NN)[C@]1(C)N[C@@H]1C
product: C=C([C@@H](C)N)[C@@H](C)NN
barrier: 347 kJ/mol

reactant: C[C@@H](NN)[C@]1(C)N[C@@H]1C
product: CC1=NC1C.CCNN
barrier: 452 kJ/mol

reactant: C[C@@H](NN)[C@]1(C)N[C@@H]1C
product: C.C[C@@H](NN)[C@@]1(C)C=N1
barrier: 473 kJ/mol